[1,4] shift of a group, calculated (gas phase, no zero-point energy; closed-shell steps only)

(barrier, reaction energy; kcal/mol)
NS/C(N)=C/CS | [CH2-]/C=C(\N)[S+](N)S | 57.1 ± 2.1 | 32.7 ± 0.6
CCC1C=CSOC1 | CC[C@@H]1C[C@H]1C=S=O | 50.0 ± 2.1 | 10.0 ± 0.6
S=C=C=NC1(Cl)CNC1 | [S-]C1=C=[N+]=C(Cl)CNC1 | 57.1 ± 2.1 | -3.8 ± 2.1
CC(=O)C=S(C)(=O)[O-] | CO/C(C)=C\S(=O)[O-] | 74.2 ± 0.7 | 22.8 ± 0.6